Loss of hydrogen sulfide: 10 computed examples (gas phase, electronic energies; products apart; closed-shell steps only)

(barrier, reaction energy; kcal/mol)
CON(/C(C)=C\O)C(N)S → CON(C=N)/C(C)=C\O.S: 31.4 ± 0.7, 8.1 ± 0.7
OC(S)COC#CS → O=CCOC#CS.S: 51.9 ± 0.6, 14.7 ± 0.6
CCC1=CO[C@H](CP)C[C@H]1S → CCC1=COC(CP)C=C1.S: 58.8 ± 0.8, 20.6 ± 0.8
N[C@H]1C[C@@H](S)S[C@H]1O → N[C@H]1C=CS[C@H]1O.S: 61.5 ± 2.1, 20.2 ± 0.6
CC1(C)C[C@H]1[C@](C)(S)CN → C=C(CN)C1CC1(C)C.S: 62.8 ± 0.8, 18.2 ± 0.7
CC(S)C(C)(C)CC(=N)F → C=CC(C)(C)CC(=N)F.S: 68.0 ± 0.7, 20.8 ± 0.7
C=C1CN[C@]1(S)[C@H](C)S → C=CC1(S)NCC1=C.S: 69.1 ± 0.7, 23.2 ± 0.6
CC[C@]12S[C@@]1(N)CC[C@@H]2S → CC[C@@]12C=CC[C@]1(N)S2.S: 69.6 ± 0.7, 23.4 ± 0.7
[SiH3]CCCS → C=CC[SiH3].S: 71.2 ± 0.4, 19.9 ± 0.3
COC[C@](C)(Cl)[C@H](C)S → C=CC(C)(Cl)COC.S: 78.4 ± 2.1, 23.5 ± 0.6